[R]C(C=C)OC(C)=N: calculated barriers against R (gas phase, electronic energies; products apart; closed-shell steps only; lowest routes found; ±0.7 kcal/mol)

R = dihydroxyboryl: C=CC(OC(C)=N)B(O)O → C=CC(O)B(O)O.CC#N

| R | barrier (kcal/mol) | reaction energy (kcal/mol) |
|---|---|---|
| isopropenyl | 67.4 | +10.4 |
| 2-hydroxyethyl | 68.5 | +12.3 |
| methyl | 63.0 | +10.1 |
| phenyl | 62.9 | +10.6 |
| dihydroxyboryl | 68.1 | +8.2 |
| chloromethyl | 64.4 | +9.2 |
| 4-pyridyl | 63.4 | +10.2 |
| oxiranyl | 61.9 | +8.5 |
| hydroxymethyl | 65.6 | +10.5 |
| acetamido | 63.4 | +6.3 |
| ethyl | 62.4 | +10.1 |
| 2-furyl | 62.6 | +9.8 |
| propynyl | 62.7 | +9.0 |
| difluoromethyl | 60.9 | +8.4 |
| carbamoyl | 61.6 | +7.7 |
| isopropyl | 65.3 | +9.5 |
| mercapto | 63.5 | +10.1 |
| acetoxy | 59.4 | +5.7 |
| H | 63.5 | +10.9 |
| fluoro | 60.9 | +7.0 |
| dimethylphosphino | 61.4 | +10.0 |
| vinyl | 62.2 | +9.8 |
| methoxycarbonyl | 62.7 | +8.1 |
| bromo | 60.4 | +8.1 |